Computed reactions, easiest found (gas phase, no zero-point energy; relative to the pair in contact; products in contact; closed-shell steps only)

reaction, barrier, reaction energy (kJ/mol)
C[S-].N=CCc1ccc(Cl)cc1>>CS.[NH-]/C=C/c1ccc(Cl)cc1,58 ± 4,22 ± 4
C[S-].N=CCc1ccc(Cl)cc1>>C#N.CS.[CH2-]c1ccc(Cl)cc1,151 ± 4,103 ± 4
C[S-].N=CCc1ccc(Cl)cc1>>CSCC=N.Clc1cc[c-]cc1,252 ± 4,178 ± 4
C#CC(C)=N.[Cl-]>>CC#N.Cl.[C-]#C,226 ± 2,185 ± 2
C#CC(C)=N.[Cl-]>>CC(=N)Cl.[C-]#C,285 ± 2,194 ± 2
C#CC(C)=N.[Cl-]>>CCl.[CH-]=C=C=N,311 ± 2,301 ± 2
CC(=N)c1ccc(F)cc1.C[O-]>>C=C([NH-])c1ccc(F)cc1.CO,25 ± 4,-8 ± 4
CC(=N)c1ccc(F)cc1.C[O-]>>CC(=N)c1[c-]cc(F)cc1.CO,38 ± 4,34 ± 4
CC(=N)c1ccc(F)cc1.C[O-]>>C/C([NH-])=C1/C=C=C(F)C=C1.CO,55 ± 4,42 ± 4
CC(=N)c1ccc(F)cc1.C[O-]>>COC1C=C(F)C=C/C1=C(\C)[NH-],56 ± 4,-1 ± 4
CC(=N)c1ccc(F)cc1.C[O-]>>COC1(C(C)=N)C=C[C-](F)C=C1,71 ± 4,65 ± 4
N=CCc1ccc(Cl)cc1.[CH2-]C#N>>CC#N.[NH-]/C=C/c1ccc(Cl)cc1,47 ± 4,-66 ± 4
N=CCc1ccc(Cl)cc1.[CH2-]C#N>>N#CCC1C=C(Cl)[CH-]C=C1CC=N,64 ± 4,13 ± 4
N=CCc1ccc(Cl)cc1.[CH2-]C#N>>C=C=N.[NH-]/C=C/c1ccc(Cl)cc1,77 ± 4,58 ± 4
N=CCc1ccc(Cl)cc1.[CH2-]C#N>>CC#N.N=CCc1c[c-]c(Cl)cc1,85 ± 4,61 ± 4
CC(=N)S(C)(=O)=O.[NH4+]>>CC(=[NH2+])S(C)(=O)=O.N,5 ± 2,-3 ± 2
CC(=N)Br.C[S-]>>CSC(C)=N.[Br-],36 ± 2,-128 ± 2
CC(=N)Br.C[S-]>>C=C=N.CS.[Br-],71 ± 2,-52 ± 3
N=CCc1ccncc1.[Br-]>>C=C1C=C[N-]C=C1.N=CBr,255 ± 3,252 ± 4
C=[O+]C.CC(=N)CN>>C/[NH+]=C(/C)CN.C=O,11 ± 2,-189 ± 2